Loss of methane, calculated reaction energy and barrier (gas phase, electronic energies; products apart; closed-shell steps only)

reaction energy, barrier in kcal/mol
- C=C(C)N/C(C)=N/C → C.C=C(C)N=C=NC: 18.9 ± 0.6, 92.2 ± 0.6
- C/C=C\C=C(/F)[SiH2]OC → C.C/C=C\C=C(/F)[SiH]=O: 17.8 ± 0.6, 90.5 ± 0.6
- CC1=NCCN1C → C.CC1=NCC=N1: 7.9 ± 0.5, 78.5 ± 2.1
- CCC1=C(S)CCC1C → C.CCC1=CCC=C1S: 18.0 ± 0.6, 78.1 ± 0.6
- CCC1=C(S)CCC1C → C.C=C1C(=S)CCC1C: 16.8 ± 0.6, 65.9 ± 0.6
- CC(S)OCCl → C.S=COCCl: 13.6 ± 0.4, 91.6 ± 2.0
- COP(C)CCO → C.C=[O+][P-]CCO: 59.4 ± 0.5, 84.5 ± 0.5
- C[SiH2]/C(O)=C\S → C.OC1=CS[SiH2]1: 5.4 ± 0.4, 54.3 ± 0.4
- CC(O)C1(C)COC1 → C.CC1(C=O)COC1: 11.8 ± 0.3, 88.8 ± 0.3
- CC(P)(NO)/C(=N\O)OCO → C.O=N/C(OCO)=C(\P)NO: 31.6 ± 0.8, 72.6 ± 0.8
- C=C/C(C)=C(\CC)CN → C.C=C=C(C)C(=C)CN: 29.2 ± 0.6, 85.9 ± 2.1
- CC12C=CCN1BC2 → B1CC2=CC=CN12.C: 8.0 ± 0.6, 80.7 ± 0.6